Computed reactions and their energies (gas phase, no zero-point energy; reactants and products apart; machine-learned potential, ±2 kJ/mol)

reaction, reaction energy (kJ/mol)
C[C@H]1CSC[C@@]1(N)F>>CC1CSC=C1N.F,74
C[C@H]1CSC[C@@]1(N)F>>CC1CSCC1=N.F,67
C[C@H]1CSC[C@@]1(N)F>>C[C@H]1CS[CH-][C@@]1([NH3+])F,283
C[C@H]1CSC[C@@]1(N)F>>CSCC(C)C(=N)F,61
C[C@H]1CSC[C@@]1(N)F>>CCCSCC(=N)F,66
CC[C@H](O)[C@H](Cl)C=O>>CCC=O.O/C=C/Cl,110
CC[C@H](O)[C@H](Cl)C=O>>CCC(O)/C(Cl)=C\O,28
CC[C@H](O)[C@H](Cl)C=O>>CCC(=O)C(Cl)CO,-18
CC[C@H](O)[C@H](Cl)C=O>>CC[C@H](O)[C@H]1O[C@@H]1Cl,93
CC[C@H](O)[C@H](Cl)C=O>>C/C=C\C(Cl)C=O.O,68
CC[C@H](O)[C@H](Cl)C=O>>O[C@H]1CC[C@H](O)C1Cl,-19
CC[C@H](O)[C@H](Cl)C=O>>CC.O=CC(Cl)C=O,88
C=C1CC1(Cl)Cl.CO[SiH](C)S>>CO[Si@](C)(S)[C@]1(C)CC1(Cl)Cl,-192